Computed reactant, transition state and product (gas phase, no zero-point energy; machine-learned potential, ±0.6 kcal/mol)

O=C1CC1(F)CCO → O[C@@]12C[C@]1(F)CCO2

Start (Å)
O 0.45 -1.10 2.30
C -0.23 -0.43 1.58
C -1.54 -0.19 0.96
C -0.36 0.78 0.73
F -0.49 1.98 1.40
C 0.31 0.95 -0.60
C 1.06 -0.27 -1.08
O 0.12 -1.32 -1.26
H -1.86 -0.80 0.13
H -2.32 0.18 1.62
H 1.03 1.77 -0.49
H -0.43 1.26 -1.35
H 1.56 -0.04 -2.03
H 1.81 -0.55 -0.35
H 0.59 -2.13 -1.45

Saddle point (Å), 35 kcal/mol above the start
O 0.34 -1.57 1.67
C -0.25 -0.73 0.88
C -1.59 -0.09 0.75
C -0.32 0.73 0.62
F -0.04 1.65 1.58
C 0.22 1.04 -0.76
C 1.06 -0.19 -1.10
O 0.33 -1.29 -0.50
H -2.23 -0.24 -0.11
H -2.09 0.01 1.71
H 0.83 1.94 -0.73
H -0.58 1.19 -1.49
H 1.16 -0.39 -2.16
H 2.04 -0.13 -0.63
H 0.82 -1.83 0.39

Product (Å), -14 kcal/mol from the start
O 0.19 -1.58 1.70
C -0.18 -0.83 0.62
C -1.53 -0.18 0.65
C -0.27 0.66 0.57
F 0.05 1.43 1.65
C 0.24 1.11 -0.77
C 0.89 -0.17 -1.31
O 0.26 -1.28 -0.63
H -2.16 -0.24 -0.23
H -2.01 -0.18 1.61
H 0.96 1.91 -0.64
H -0.56 1.47 -1.42
H 0.74 -0.32 -2.38
H 1.96 -0.18 -1.09
H 1.15 -1.51 1.79

Bond lengths, start to saddle to product (Å; atoms in order): O8–H15 0.96, 1.15, 2.59; O1–H15 3.89, 1.39, 0.96; C2–O8 3.00, 1.59, 1.40


CCC1=CCCNC1 → C=C/C=C(/CC)CN

Start (Å)
C -1.34 1.16 -2.09
C -0.92 -0.26 -1.72
C -0.21 -0.35 -0.40
C -0.68 -1.08 0.61
C -0.01 -1.15 1.95
C 1.03 -0.04 2.08
N 1.85 -0.04 0.88
C 1.08 0.41 -0.27
H -0.47 1.81 -2.22
H -1.96 1.59 -1.30
H -1.90 1.17 -3.02
H -1.80 -0.91 -1.69
H -0.26 -0.65 -2.51
H -1.59 -1.65 0.47
H 0.48 -2.12 2.08
H -0.75 -1.06 2.75
H 0.51 0.92 2.22
H 1.67 -0.21 2.95
H 2.64 0.57 1.01
H 1.68 0.26 -1.18
H 0.85 1.49 -0.22

Saddle point (Å), 67 kcal/mol above the start
C -1.40 1.24 -1.99
C -1.03 -0.20 -1.65
C -0.29 -0.34 -0.35
C -0.74 -1.07 0.70
C 0.00 -1.17 1.95
C 0.82 0.07 2.15
N 1.74 -0.17 0.97
C 1.11 0.22 -0.31
H -0.51 1.87 -2.08
H -2.03 1.67 -1.21
H -1.93 1.30 -2.94
H -1.94 -0.80 -1.60
H -0.42 -0.61 -2.47
H -1.67 -1.62 0.58
H 1.41 -1.32 1.23
H -0.52 -1.58 2.81
H 0.32 1.03 2.01
H 1.42 0.06 3.06
H 2.69 0.18 1.06
H 1.71 -0.22 -1.11
H 1.14 1.31 -0.44

Product (Å), 16 kcal/mol from the start
C -1.32 0.33 -2.34
C -0.61 -0.73 -1.50
C -0.22 -0.21 -0.14
C -0.95 -0.52 0.94
C -0.74 -0.10 2.33
C 0.44 0.07 2.93
N 2.21 -0.12 0.13
C 1.00 0.68 -0.09
H -0.71 1.22 -2.47
H -2.26 0.62 -1.86
H -1.56 -0.06 -3.33
H -1.25 -1.60 -1.38
H 0.29 -1.06 -2.03
H -1.83 -1.14 0.78
H 2.22 -0.91 -0.51
H -1.65 0.04 2.91
H 1.37 -0.12 2.41
H 0.48 0.38 3.97
H 3.03 0.43 -0.09
H 1.04 1.25 -1.03
H 0.91 1.39 0.73

Changing bonds at start, saddle and product (Å; atoms numbered as listed): C5–H15 1.09, 1.59, 4.18; C6–N7 1.46, 1.51, 3.33; N7–H15 2.77, 1.23, 1.01


NC(=O)C1=NCCC1Cl → Cl.NC(=O)C1=CCC=N1 (loss of hydrogen chloride)

Start (Å)
N 1.45 0.93 -2.18
C 0.22 0.47 -1.86
O -0.70 0.32 -2.64
C 0.05 0.16 -0.40
N 0.94 0.44 0.47
C 0.46 -0.01 1.78
C -1.04 -0.27 1.61
C -1.17 -0.54 0.12
Cl -0.99 -2.30 -0.24
H 2.13 1.07 -1.46
H 1.63 1.21 -3.13
H 0.69 0.74 2.53
H 1.01 -0.92 2.03
H -1.43 -1.08 2.22
H -1.60 0.64 1.84
H -2.09 -0.23 -0.35

Saddle point (Å), 49 kcal/mol above the start
N 1.38 1.04 -2.15
C 0.15 0.60 -1.85
O -0.75 0.42 -2.66
C -0.07 0.34 -0.40
N 0.88 0.51 0.52
C 0.42 -0.05 1.68
C -1.11 -0.10 1.60
C -1.23 -0.24 0.14
Cl -0.12 -2.56 0.44
H 2.08 1.09 -1.44
H 1.62 1.19 -3.12
H 0.94 0.21 2.59
H 0.52 -1.28 1.35
H -1.60 -0.87 2.19
H -1.48 0.89 1.89
H -2.09 -0.54 -0.42

Product (Å), 6 kcal/mol from the start
N 1.11 -0.33 -2.13
C -0.08 0.24 -1.82
O -0.85 0.70 -2.64
C -0.42 0.27 -0.37
N 0.44 -0.26 0.64
C -0.14 -0.08 1.77
C -1.46 0.60 1.64
C -1.54 0.78 0.16
Cl 3.19 -1.59 0.51
H 1.73 -0.69 -1.44
H 1.38 -0.35 -3.09
H 0.32 -0.40 2.69
H 1.99 -1.02 0.61
H -2.27 -0.01 2.05
H -1.48 1.55 2.18
H -2.35 1.24 -0.39

Changing bonds at start, saddle and product (Å; atoms numbered as listed): C6–H13 1.09, 1.28, 2.60; C8–Cl9 1.80, 2.60, 5.30; Cl9–H13 3.33, 1.70, 1.33